Calculated reaction energies (gas phase, no zero-point energy; reactants and products apart; closed-shell steps only)

reaction, reaction energy (kJ/mol)
CNC[C@H](C)[C@H](C)S>>C=CC(C)CNC.S  96 ± 2
CNC[C@H](C)[C@H](C)S>>C=C(C)C(C)S.CN  68 ± 2
CNC[C@H](C)[C@H](C)S>>CC=S.CCCNC  98 ± 2
CNC[C@H](C)[C@H](C)S>>C.CNCC(C)C=S  82 ± 2
CNC[C@H](C)[C@H](C)S>>CNC(C)(C)C(C)S  -8 ± 2
CCO/C=C/C(C)O>>C=C.CC(O)CC=O  39 ± 1
CCO/C=C/C(C)O>>C=COCC.CC=O  62 ± 1
CCO/C=C/C(C)O>>C.CCO/C=C/C=O  26 ± 1
CN(CN)CS.N=CC(N)S>>C[N+](CN)(CS)C(N)C(N)[S-]  23 ± 3
CN(CN)CS.N=CC(N)S>>CN(CS)CNC=N.NCS  -38 ± 3
CNC(C)CC=N>>C/C=N\C.C=CN  92 ± 2
CNC(C)CC=N>>C=CN.C=CNC  96 ± 2
CNC(C)CC=N>>CNC(C)/C=C/N  12 ± 2
CNC(C)CC=N>>C.C/N=C/CC=N  61 ± 2
CNC(C)CC=N>>C[C@H]1C[C@@H](N)N1C  15 ± 2
CNC(C)CC=N>>C/C=N/C.CC=N  65 ± 2
CNC(C)CC=N>>C#N.CNC(C)C  39 ± 2